Computed reactions and their energies (gas phase, no zero-point energy; relative to separate molecules; products apart, ions in contact; closed-shell steps only)

CCC[C:2](F)=[O:3].CN(C(=O)Br)[OH:1]>>CCC[C:2](F)([O:1]N(C)C(=O)Br)[OH:3]
broken O1-H4; formed O1-C2, H4-O3
energy change -0.26 ± 0.04 eV

CC[CH2:2][C:3](=O)F.CN(C(=O)Br)[OH:1]>>CC[CH3:2].CN(C(=O)Br)[O:1][C:3](=O)F
broken O1-H4, C2-C3; formed O1-C3, H4-C2
energy change 0.24 ± 0.04 eV

C=C[C:1]#C[CH2:2][CH2:3][OH:4]>>C=C[CH:1]=C=[CH2:2].[CH2:3]=[O:4]
broken C2-C3, O4-H5; formed C1-H5
energy change 0.90 ± 0.01 eV

OC[CH2:2]C#CC=[CH2:1]>>OC[CH:2]=C=C=C[CH3:1]
broken C2-H3; formed C1-H3
energy change 0.41 ± 0.01 eV

C=C[C:1]#[C:2]CC[OH:3]>>C=C/[CH:1]=[C:2]1\CC[O:3]1
broken O3-H4; formed C1-H4, C2-O3
energy change -0.29 ± 0.01 eV

C(#C[CH:2]=[CH2:1])CC[OH:3]>>C1#C[CH2:2][CH2:1][O:3]CC1
broken O3-H4; formed C1-O3, C2-H4
energy change 0.68 ± 0.01 eV

BrC1C[N:3]=[CH:4]S1.N/[C:2](O)=C/C#[CH:1]>>N[C@@:2]1(O)C=C=[CH:1][C@@H:4]2S[C@@H](Br)C[N:3]12
formed C1-C4, C2-N3
energy change 0.26 ± 0.04 eV

CN1CCC(=[CH2:1])/C1=C\[SiH3:2]>>CN1CCC([CH3:1])=C1C=[SiH2:2]
broken Si2-H3; formed C1-H3
energy change 0.89 ± 0.03 eV

C=C1/C(=[CH:4]\[SiH3])[N:3](C)[CH2:2][CH2:1]1>>C=C(/C(=[N:3]/C)[CH2:4][SiH3])[CH:1]=[CH2:2]
broken C1-H5, C2-N3; formed C4-H5
energy change 0.61 ± 0.03 eV

CCC1=C(Cl)C[CH:1]([F:2])[CH2:3]1>>CCC1=C(Cl)C[CH:1]=[CH:3]1.[FH:2]
broken C1-F2, C3-H4; formed F2-H4
energy change 0.49 ± 0.03 eV

CCC1=C(Cl)[CH2:1][CH:2]([F:3])C1>>CCC1=C(Cl)[CH:1]=[CH:2]C1.[FH:3]
broken C1-H4, C2-F3; formed F3-H4
energy change 0.50 ± 0.03 eV

CCC1=C(Cl)[CH2:1][CH:2]([F:3])C1>>CCC1=C(Cl)[CH:1]([F:3])[CH2:2]C1
broken C1-H4, C2-F3; formed C1-F3, C2-H4
energy change 0.03 ± 0.03 eV

CCC1=C(Cl)[CH2:1][CH:2](F)[CH2:3]1>>CC/C(C(Cl)=[CH2:1])=[CH:3]/[CH2:2]F
broken C1-C2, C3-H4; formed C2-H4
energy change 0.98 ± 0.03 eV

CCC1=C(Cl)[CH2:1][CH:2](F)[CH2:3]1>>CCC(/C(Cl)=[CH:1]\[CH2:2]F)=[CH2:3]
broken C1-H4, C2-C3; formed C2-H4
energy change 0.97 ± 0.03 eV

CCC1=[C:1]([Cl:2])[CH2:3]C(F)C1>>CCC1=[C:1]=[CH:3]C(F)C1.[ClH:2]
broken C1-Cl2, C3-H4; formed Cl2-H4
energy change 3.54 ± 0.09 eV

C#CC(=[C:1]=CC)[O:2][CH:3]=O>>C#CC(/[CH:1]=C\C)=[O:2].[O+]#[C-:3]
broken O2-C3, C3-H4; formed C1-H4
energy change -0.74 ± 0.02 eV

C#CC(=[C:1]=CC)[O:2][CH:3]=O>>C#CC(/[CH:1]=C/C)=[O:2].[O+]#[C-:3]
broken O2-C3, C3-H4; formed C1-H4
energy change -0.88 ± 0.02 eV

CC=C=[C:2](C#[CH:1])[O:3]C=[O:4]>>CC=C=[C:2]=C=[CH:1][O:4]C=[O:3]
broken C2-O3; formed C1-O4
energy change -0.02 ± 0.02 eV

O=COC([C:2]#[CH:1])=[C:3]=C[CH3:4]>>O=COC1=[C:3](C=[CH2:4])[C:2]1=[CH2:1]
broken C4-H5; formed C1-H5, C2-C3
energy change 0.10 ± 0.02 eV

C#CC(OC=O)=[C:1]=C[CH3:2]>>C#C/C(OC=O)=[CH:1]\C=[CH2:2]
broken C2-H3; formed C1-H3
energy change -0.76 ± 0.02 eV

CO[C:1]1=[CH:2]N(C)/C(=C/F)C1>>CO[CH:1]1C/C(=C\F)N(C)[C:2]1
broken C2-H3; formed C1-H3
energy change 1.23 ± 0.03 eV

BNC[C:1](C)=[CH2:2].CC/N=C1\C[PH:3]1>>BNC[CH:1](C)[CH2:2][P:3]1C/C1=N\CC
broken P3-H4; formed C1-H4, C2-P3
energy change -1.18 ± 0.04 eV

C[C:3](C(N)=S)=[S:4].N[C@@H:1]1C(=[O:2])[C@H]1O>>C[C@@H:3](C(N)=S)[S:4][O:2]C1=[C:1](N)[C@@H]1O
broken C1-H5; formed O2-S4, H5-C3
energy change 0.20 ± 0.04 eV

CC(=S)[C:2](N)=[S:3].O=C1[C@@H](O)[C@@H]1[NH2:1]>>CC(=S)[C@@:2](N)([NH:1][C@@H]1C(=O)[C@H]1O)[SH:3]
broken N1-H4; formed N1-C2, H4-S3
energy change 0.08 ± 0.04 eV

CC(=S)[C:2](N)=[S:3].N[C@@H]1C(=O)[C@H]1[OH:1]>>CC(=S)[C@@:2](N)([O:1][C@@H]1C(=O)[C@H]1N)[SH:3]
broken O1-H4; formed O1-C2, H4-S3
energy change 0.10 ± 0.04 eV

C[CH:1]1N=C(CS)[CH2:2]1>>C/[CH:1]=N/C(CS)=[CH2:2]
broken C1-C2
energy change -0.17 ± 0.02 eV

C[CH:1]1[CH2:2][C:3](CS)=[N:4]1>>C[CH:1]=[CH2:2].SC[C:3]#[N:4]
broken C1-N4, C2-C3
energy change 0.20 ± 0.02 eV

C[CH:1]1CC([CH2:2][SH:3])=N1>>C[C:1]1=NC(=[CH2:2])C1.[SH2:3]
broken C1-H4, C2-S3; formed S3-H4
energy change 0.85 ± 0.02 eV

CC1N=[C:2](C[SH:3])[CH2:1]1>>CC(/N=[C:2]1/C[S:3]1)[CH3:1]
broken C1-C2, S3-H4; formed C1-H4, C2-S3
energy change -0.04 ± 0.02 eV

CC1CC([CH2:1]S)=[N:2]1>>CC1C/C(=[CH:1]\S)[NH:2]1
broken C1-H3; formed N2-H3
energy change 0.12 ± 0.02 eV

N=N[C:4](CF)=[CH2:3].S[C:1]1=C2CC2=[CH:2]O1>>N=N[C@:4]1(CF)[C@H:2]2O[C@:1](S)(C3=C2C3)[CH2:3]1
formed C1-C3, C2-C4
energy change -1.12 ± 0.04 eV

C=C(CF)N=[NH:2].SC1=C2CC2=[CH:1]O1>>C=C(CF)N=[N-:2].[SH+]=C1O[CH2:1]C2=C1C2
broken N2-H3; formed C1-H3
energy change 0.93 ± 0.10 eV

C1CC1[C+]1[CH:1](C[NH2:3])[CH2:2]1>>C1CC1C([CH:1]1C[NH2+:3]1)=[CH2:2]
broken C1-C2; formed C1-N3
energy change -1.11 ± 0.02 eV

C1CC1[C+]1C(C[NH2:2])[CH2:1]1>>C1CC1C1=[CH:1]C1C[NH3+:2]
broken C1-H3; formed H3-N2
energy change -0.38 ± 0.02 eV